Loss of isocyanic acid: 6 computed examples (gas phase, no zero-point energy; products apart; closed-shell steps only; from a machine-learned potential, ±0.8 kcal/mol)

barrier, reaction energy in kcal/mol
CCC1(OC#N)CO1>>C/C=C1/CO1.N=C=O  37  +4
NC(=O)c1cccnc1C=O>>N=C=O.O=Cc1ccccn1  77  +15
NC(=O)c1cccnc1C(F)F>>FC(F)c1ccccn1.N=C=O  80  +13
N#CCc1ncccc1C(N)=O>>N#CCc1ccccn1.N=C=O  81  +16
CN(C)c1ncccc1C(N)=O>>CN(C)c1ccccn1.N=C=O  85  +17
CC1(CNC=O)CC1>>CC1(C)CC1.N=C=O  94  +7